Loss of hydrogen fluoride, calculated (gas phase, electronic energies; products apart; closed-shell steps only; from a machine-learned potential, ±0.7 kcal/mol)

barrier, reaction energy in kcal/mol
CC(=O)C1(C(=N)F)CC1 | CC(=O)C1(C#N)CC1.F | 48.3 | +2.8
CC(C)(C)CC(F)C#N | CC(C)(C)/C=C/C#N.F | 63.3 | +5.3
N#CC(COC(F)(F)F)C(F)F | F.N#C/C(=C\F)COC(F)(F)F | 69.3 | +19.3
N#CC(COC(F)(F)F)C(F)(F)F | F.N#CC(COC(F)(F)F)=C(F)F | 73.6 | +26.9